Calculated reactions, lowest barriers found (gas phase, no zero-point energy; reactants and products apart; closed-shell steps only; machine-learned potential)

# C=C=NCOCO
→ C=CN=C.O=CO: energy change -54 ± 2 kJ/mol, barrier 181 ± 2 kJ/mol  (loss of formic acid)
→ C=NC(=C)O.C=O: energy change +32 ± 2 kJ/mol, barrier 210 ± 2 kJ/mol  (loss of formaldehyde)
→ C=C=NCO.C=O: energy change +75 ± 2 kJ/mol, barrier 213 ± 2 kJ/mol  (loss of formaldehyde)
→ C#CN=C.OCO: energy change +128 ± 2 kJ/mol, barrier 269 ± 2 kJ/mol
→ C#CNCOCO: energy change +64 ± 2 kJ/mol, barrier 386 ± 2 kJ/mol

---

# C=CC#CN=N.CB1CC1(Cl)Cl
→ C=C[C-]=C=N[NH2+]C1B(C)C1(Cl)Cl: energy change +46 ± 4 kJ/mol, barrier 163 ± 9 kJ/mol  (addition)

---

# O[C@H]1C2=C1[C@@]2(Cl)Br
→ OC=C=C=C(Cl)Br: energy change -203 ± 2 kJ/mol, barrier 80 ± 2 kJ/mol
→ O[C@@H]1C2=C(Cl)[C@@]21Br: energy change -69 ± 2 kJ/mol, barrier 129 ± 3 kJ/mol  ([1,3] shift of a group)
→ O[C@@H]1C2=C(Br)[C@]21Cl: energy change -84 ± 2 kJ/mol, barrier 159 ± 2 kJ/mol  ([1,3] shift of a group)

---

# C/C=C(/N)P.OC(=S)N1CO1
→ C[C@@H]1OCN(C(O)=S)[C@]1(N)P: energy change -346 ± 3 kJ/mol, barrier 32 ± 3 kJ/mol
→ C[C@@H](C(N)=P)[C@](O)(S)N1CO1: energy change -82 ± 3 kJ/mol, barrier 71 ± 3 kJ/mol  (addition)
→ C[C@@H](C(=N)P)[C@](O)(S)N1CO1: energy change -56 ± 3 kJ/mol, barrier 72 ± 3 kJ/mol  (addition)
→ C[C@@H](SC(=O)N1CO1)[C@H](N)P: energy change -93 ± 3 kJ/mol, barrier 114 ± 3 kJ/mol  (addition)

---

# O=C1CNOCC1=O
→ C=N.O=C1COC1=O: energy change -43 ± 2 kJ/mol, barrier 224 ± 2 kJ/mol
→ C=NOCC(O)=C=O: energy change +103 ± 2 kJ/mol, barrier 233 ± 2 kJ/mol
→ O=C1C[NH2+]OC=C1[O-]: energy change +201 ± 2 kJ/mol, barrier 233 ± 2 kJ/mol  (hydrogen shift)
→ N=CC(=O)C(=O)CO: energy change -117 ± 2 kJ/mol, barrier 255 ± 2 kJ/mol
→ O=C1CON2CC12O: energy change +67 ± 2 kJ/mol, barrier 288 ± 2 kJ/mol
→ O=C1CONC=C1O: energy change -19 ± 2 kJ/mol, barrier 312 ± 2 kJ/mol  ([1,3] hydrogen shift)
→ O=C1CNOC=C1O: energy change -14 ± 2 kJ/mol, barrier 315 ± 2 kJ/mol  ([1,3] hydrogen shift)

---

# NC12CN1C2.O[SiH]1CC1
→ CC[SiH](O)NC12CN1C2: energy change -254 ± 3 kJ/mol, barrier 77 ± 3 kJ/mol

---

# C/C=C(\[SiH3])[SiH2]F
→ CC=C=[SiH2].F[SiH3]: energy change +255 ± 2 kJ/mol, barrier 281 ± 2 kJ/mol
→ CC=C=[SiH]F.[SiH4]: energy change +274 ± 2 kJ/mol, barrier 316 ± 2 kJ/mol

---

# CC(C)=C(C)N(N)S
→ C/C(C(C)C)=[N+](\N)[S-]: energy change -42 ± 2 kJ/mol, barrier 110 ± 2 kJ/mol  ([1,4] hydrogen shift)
→ C=C(C)/C(C)=N/N.S: energy change -26 ± 2 kJ/mol, barrier 118 ± 2 kJ/mol  (loss of hydrogen sulfide)
→ CC(C)=C(C)N([NH3+])[S-]: energy change +105 ± 2 kJ/mol, barrier 154 ± 2 kJ/mol  ([1,3] hydrogen shift)
→ C/C(C(C)C)=[N+](/N)[S-]: energy change -41 ± 2 kJ/mol, barrier 223 ± 2 kJ/mol  ([1,4] hydrogen shift)